Calculated reaction path (gas phase, no zero-point energy; machine-learned potential, ±0.7 kcal/mol)

CC1=C(N)N[C@@H](C)[C@@]1(C)O → CC1=C(C)[C@@](N)(O)N[C@H]1C ([1,3] shift of a group)

Reactant (Å):
C -2.308 -0.161 -0.999
C -1.100 -0.095 -0.126
C -1.047 -0.290 1.201
N -2.081 -0.582 2.077
N 0.233 -0.091 1.768
C 1.057 0.435 0.666
C 2.486 -0.049 0.745
C 0.300 0.080 -0.638
C 0.465 1.153 -1.700
O 0.711 -1.190 -1.179
H -3.218 -0.181 -0.399
H -2.373 0.706 -1.658
H -2.299 -1.051 -1.631
H -2.749 -1.256 1.745
H -1.782 -0.757 3.021
H 0.607 -0.964 2.124
H 1.037 1.524 0.754
H 3.087 0.391 -0.051
H 2.531 -1.133 0.650
H 2.932 0.241 1.695
H 1.519 1.281 -1.958
H -0.074 0.871 -2.604
H 0.082 2.109 -1.347
H 1.524 -1.055 -1.675

Transition state (Å), 41.3 kcal/mol above it:
C -2.275 -0.091 -0.979
C -1.120 0.217 -0.092
C -0.960 -0.304 1.211
N -1.858 -1.064 1.861
N 0.185 0.102 1.776
C 0.994 0.776 0.759
C 2.390 0.195 0.660
C 0.117 0.667 -0.455
C 0.516 1.240 -1.763
O 0.510 -1.619 -0.702
H -3.216 -0.100 -0.429
H -2.372 0.653 -1.766
H -2.114 -1.065 -1.444
H -2.510 -1.556 1.276
H -1.551 -1.569 2.673
H 0.646 -0.482 2.451
H 1.060 1.839 1.023
H 2.967 0.753 -0.075
H 2.292 -0.841 0.340
H 2.903 0.283 1.619
H 1.540 0.959 -1.998
H -0.128 0.864 -2.553
H 0.451 2.331 -1.743
H 1.070 -2.251 -1.169

Product (Å), at -3.2 kcal/mol:
C -1.987 -0.470 -1.284
C -0.854 -0.133 -0.377
C -0.746 -0.803 0.972
N -1.968 -0.737 1.734
N 0.309 -0.072 1.639
C 1.031 0.765 0.677
C 2.457 0.293 0.421
C 0.155 0.724 -0.548
C 0.439 1.611 -1.713
O -0.436 -2.200 0.816
H -2.931 -0.201 -0.807
H -1.918 0.055 -2.233
H -2.017 -1.541 -1.484
H -2.516 -1.573 1.581
H -1.741 -0.675 2.715
H 0.914 -0.713 2.133
H 1.075 1.794 1.050
H 2.967 0.953 -0.279
H 2.460 -0.717 0.008
H 3.030 0.290 1.350
H 1.414 1.389 -2.152
H -0.312 1.508 -2.492
H 0.461 2.656 -1.397
H 0.251 -2.266 0.145

Changing bonds at start, saddle and product (Å; atoms numbered as listed): C8-O10 1.44, 2.33, 3.28; C3-O10 3.09, 2.75, 1.44